Isomers, calculated energies in kJ/mol (gas phase, no zero-point energy; best shapes found)

C=C1NC(=O)C(=O)C1=C=O  0
CC1=NC(=O)C(=O)C1=C=O  15 ± 3
O=C1N=C2CC(=O)C2C1=O  134 ± 3
CC(=C=C=O)/N=C1/OC1=O  290 ± 3
C=C=NC(=O)C(=O)C#CO  303 ± 3

---

NC(=O)NC(=S)NCc1ccccc1  0
N/C(O)=N\C(=S)NCc1ccccc1  44 ± 4
[NH3+]/C([O-])=N/C(=S)NCc1ccccc1  159 ± 4

---

C/C=C/N(SC)C(=S)C(=S)Cl  0
CS/N=C/C(C)SC(Cl)=C=S  51 ± 3
CS[N+]1=CC(C)S/C1=C(\[S-])Cl  52 ± 3

---

CC(N)C1=NS[PH](O)=[N+]1[O-]  0
CC(N)/C(=N/SN=O)PO  72 ± 9
C[C@H](N)[C@](N=O)(N=S)PO  171 ± 9

---

O=C(O)NC(=S)/N=C\CO  0
O=C(O)NC(=S)NC1CO1  8 ± 3
O=C(O)/N=C(/S)NC1CO1  69 ± 3
O=C(O)N/C(S)=N\C1CO1  70 ± 3

---

CC(=O)N([SiH3])C(C)C=N  0
CC(=O)C(C)(C=N)N[SiH3]  35 ± 3
C[C@@]1(C=N)N([SiH3])[C@]1(C)O  109 ± 3

---

S=C(NS)Nc1ccccc1  0
SN/C(S)=N\c1ccccc1  51 ± 3
S/N=C(/S)Nc1ccccc1  55 ± 3
[S-]/C(=N\S)[NH2+]c1ccccc1  101 ± 3

---

CONC(=N)SOC(C)=O  0
CONC(=S)NOC(C)=O  60 ± 3
CO/N=C(/S)NOC(C)=O  87 ± 3
CON/C(S)=N\OC(C)=O  87 ± 3

---

C=C1CCO/C1=N\C#N  0
C=CC(=C)/C(O)=N/C#N  29 ± 3
C=CC(=C)C(=O)N=C=N  38 ± 3

---

C=CC1=PCCOC1(C)Br  0
C=C=C1PCCOC1(C)Br  50 ± 3
CC1=C2P1CCOC2(C)Br  79 ± 3
C=C=C(PC=C)C(C)(O)Br  107 ± 3
C=C(Br)OCCPC#CC  150 ± 3